Isomers by computed energy, kcal/mol (gas phase, no zero-point energy; best shapes found; from a machine-learned potential, ±0.6 kcal/mol)

C[C@]1(N)COC[C@H]1Br < C=C(N)COC(C)Br < CC(=N)COCCBr ≈ C=C(N)COCCBr
0, 9, 13, 13

CO/C=C1\CC1=O < CO[C]C1CC1=O < CO[C]C1=C(O)C1
0, 32, 48

CCOC1=NC(=O)CC=C1C < C=C/C(C)=C(\N=C=O)OCC < C=C=C(C)/C(=N\C=O)OCC < CCO/C(=N/C=O)C1(C)C=C1 < CCOC12N=C1OCC=C2C
0, 21, 41, 61, 76

NC1N=CC(=O)O1 < NC1N=COC1=O < NC(=O)/C=N\C=O < N/C(C=O)=N/C=O < N=COC(=O)C=N < Nc1[nH+]coc1[O-] < O[C@]12N[C@H]1N=CO2
0, 3, 5, 9, 18, 21, 34